Addition, calculated (electronic energies, gas phase; relative to separate molecules; closed-shell steps only; from a machine-learned potential, ±0.8 kcal/mol)

(barrier, reaction energy; kcal/mol)
CC(=S)/N=C/Cl.NNC1=NC1 → C/C(S)=N/C(Cl)NNC1=NC1: 5, -21
C[C@H]1O[C@H]1N.[O-]C(F)=C=[NH+]P → C[C@H]1O[C@H]1[NH2+]/C(NP)=C(\[O-])F: -1, -21
C=NC#COC.CC(=O)C(O)Cl → CN=C=C(OC)OC(Cl)C(C)=O: 57, -20
C=C1SCSS1.CC(O)(F)CS → C[C@]1(O[C@@](C)(F)CS)SCSS1: 43, -6
C#CC(=C)N=O.C=C[SiH](C)S → C=C[Si](C)(S)C(=C)C(=C)N=O: 43, -47
CC(=N)C(C)Cl.OC(=C=S)CF → C/C(=[NH+]/C([S-])=C(\O)CF)C(C)Cl: -1, -17